Calculated reactions, lowest barriers found (electronic energies, gas phase; products apart, ions in contact; closed-shell steps only; from a machine-learned potential)

product, reaction energy, barrier (kJ/mol)

Start: NS[SiH]1COCC1=S
N[S+]1[Si-]2COCC21S	88 ± 2	248 ± 2
S=CCOC[SiH]1NS1	65 ± 2	249 ± 3
C=C(S)[SiH](C=O)SN	4 ± 2	267 ± 2
C=C=S.NS[SiH]1CO1	103 ± 2	283 ± 3

---

Start: C=C(O)C(O)/C=N/C
C=C=O.CN/C=C/O	115 ± 2	151 ± 2  (loss of ketene)
C=N[C@H]1[C@@H](O)[C@]1(C)O	72 ± 2	246 ± 2
C=N[C@H]1[C@H](O)[C@@]1(C)O	70 ± 2	287 ± 3
C=C(O)/C(O)=C\NC	25 ± 2	311 ± 2  ([1,3] hydrogen shift)
C=C(O)C=O.C=NC	72 ± 2	404 ± 2

---

Start: C[C@]1(Cl)CC[C@@H]1C#N
C=C1CCC1C#N.Cl	100 ± 2	246 ± 2  (loss of hydrogen chloride)
CC1=CCC1C#N.Cl	95 ± 2	250 ± 2  (loss of hydrogen chloride)
C=C(Cl)CCC=C=N	111 ± 2	254 ± 2

---

Start: C=C/C(=C/C)OC#CC
CC=C=CCC(C)=C=O	-96 ± 2	132 ± 2  ([3,3] sigmatropic shift)
C=CC(C=C)=[O+]/[C-]=C/C	120 ± 2	200 ± 2  ([1,6] hydrogen shift)
C=CC1=[O+][C-]=C(C)C1C	66 ± 2	209 ± 2  (ring closure (ring of 5))
C=C=[C-]/[O+]=C(/C=C)CC	166 ± 8	264 ± 2  ([1,6] hydrogen shift)

---

Start: C=C([O-])C1CCC1
CC(=O)C1C[CH-]C1	161 ± 1	195 ± 1  ([1,5] hydrogen shift)
CC(=O)C1[CH-]CC1	144 ± 2	205 ± 1  ([1,4] hydrogen shift)
C=C(O)[C-]1CCC1	128 ± 1	217 ± 1  ([1,3] hydrogen shift)
CC([O-])=C1CCC1	11 ± 1	257 ± 1  ([1,3] hydrogen shift)

---

Start: C=CC/C([O-])=C/C(C)=O
CC(=O)C1C[CH-]CC1=O	157 ± 2	193 ± 2  (ring closure (ring of 5))
C=C/C=C(O)\C=C(/C)[O-]	67 ± 2	202 ± 2  ([1,3] hydrogen shift)
C=CC.CC(=O)C#C[O-]	113 ± 2	226 ± 2  (loss of propene)
C=[C-]CC(=O)CC(C)=O	204 ± 2	232 ± 2  ([1,4] hydrogen shift)
C=CC(C(=C)[O-])C(C)=O	70 ± 2	268 ± 2  ([1,3] shift of a group)
C#C.C=C([O-])CC(C)=O	191 ± 2	313 ± 2  (loss of acetylene)
[CH-]=CCC(=O)CC(C)=O	220 ± 2	346 ± 2  ([1,5] hydrogen shift)

---

Start: CC1OCOC(=O)N1C=O
C/C=N/C=O.C=O.O=C=O	106 ± 3	202 ± 3
C=COCOC(=O)/N=C/O	118 ± 3	232 ± 3
C=COCOC(=O)NC=O	85 ± 3	286 ± 3
C=COCO/C(O)=N/C=O	119 ± 3	311 ± 3
CC(OC=O)N(C=O)C=O	3 ± 3	325 ± 3
C/C(=N\C=O)OCOC=O	68 ± 3	376 ± 3

---

Start: CCC([SiH3])(CS)O/C(C)=N/C
C/C=C(/[SiH3])CS.CNC(C)=O	3 ± 3	187 ± 3
CCC(O)([SiH3])CS/C(C)=N/C	2 ± 3	279 ± 3
C=S.CCC([SiH3])O/C(C)=N/C	125 ± 3	332 ± 3